Lowest calculated barriers found (electronic energies, gas phase; products apart; closed-shell steps only)

From CC(C)(CC=O)[Si](C)(C)Cl

| product | barrier (kJ/mol) | reaction energy (kJ/mol) | kind |
|---|---|---|---|
| C=C(C)[Si](C)(C)Cl.C=CO | 239 ± 3 | 122 ± 3 |  |
| CC1(C)C[C@H](O)C[Si@]1(C)Cl | 324 ± 3 | -16 ± 3 |  |
| CC(C)(C=O)C[Si](C)(C)Cl | 397 ± 9 | -18 ± 3 |  |
| C=[Si](C)Cl.CC(C)CC=O | 405 ± 3 | 225 ± 3 |  |

* * *

From CC1=COCPO1

| product | barrier (kJ/mol) | reaction energy (kJ/mol) | kind |
|---|---|---|---|
| C=P.CC(=O)C=O | 215 ± 2 | 113 ± 2 | retro-[4+2] cycloaddition |
| C=POC(C)C=O | 215 ± 2 | 2 ± 2 |  |
| C=PO/C(C)=C\O | 260 ± 2 | 16 ± 2 |  |
| C/C(O)=C/OC=P | 301 ± 9 | 90 ± 2 |  |